Loss of ethylene, calculated reaction energy (gas phase, electronic energies; products apart; closed-shell steps only; machine-learned potential, ±2 kJ/mol)

(reaction energy; kJ/mol)
- CCC(C)C1=C(S)C1 → C/C=C1\CC1S.C=C: +72
- CCC/N=C(/Cl)C#N → C=C.C=NC(Cl)C#N: +133
- C=C1C=C(Cl)C1(C)CC → C=C.C=C1CC(Cl)=C1C: +107
- CCC(C)(C)N=C(C)C → C=C.CC(C)=NC(C)C: +97
- CC/N=C/N(C)C#N → C=C.CN(C#N)C=N: +92
- CCN(/C(S)=N/C=N)C(N)Br → C=C.N=C/N=C(\S)NC(N)Br: +79